Loss of carbon monoxide: 8 computed examples (gas phase, no zero-point energy; products apart; closed-shell steps only)

barrier, reaction energy in kcal/mol
- O=C=C1C=[NH+][N-]1 → N#CC=N.[C-]#[O+]: 32.4 ± 2.0, -71.2 ± 0.4
- C=NC(C=O)C(C)(C)F → C/N=C/C(C)(C)F.[C-]#[O+]: 44.5 ± 0.6, -3.7 ± 0.6
- C=C1CC[SiH2]C(=O)C(=O)C1 → C=C1CC[SiH2]C(=O)C1.[C-]#[O+]: 51.1 ± 0.7, -2.8 ± 0.7
- CCOC(Cl)SC=O → CCOC(S)Cl.[C-]#[O+]: 54.1 ± 0.6, 5.0 ± 0.6
- CSC(C)(OC=O)C(C)=O → CSC(C)(O)C(C)=O.[C-]#[O+]: 63.9 ± 0.7, 3.6 ± 0.7
- C[C@H](N)[C@@](C)(C#N)OC=O → C[C@H](N)[C@](C)(O)C#N.[C-]#[O+]: 64.6 ± 0.7, 6.5 ± 0.7
- C=C1C=CC(OC=O)CC1 → C=C1C=CC(O)CC1.[C-]#[O+]: 71.8 ± 0.4, 12.6 ± 0.4
- O=CNCF → NCF.[C-]#[O+]: 84.6 ± 0.4, 9.6 ± 0.4